Computed reactions and their energies (gas phase, electronic energies; reactants and products apart; from a machine-learned potential)

product, reaction energy (kJ/mol)

CC(=O)O.NC(=O)C=O
CC(=O)OC(N)(O)C=O	+22 ± 3
CC(=O)OC(O)C(N)=O	-61 ± 3

---

N.O=CF
F.NC=O	-33 ± 1
F.N.[C-]#[O+]	+9 ± 1
NC(O)F	-31 ± 1
NC(=O)F.[H][H]	+2 ± 1

---

N.O=Cc1ccco1
NC1C=CO/C1=C/O	+44 ± 2
N[C@H]1C=C[C@H](C=O)O1	+9 ± 2
NC1(C=O)C=CCO1	+20 ± 2
NC=O.c1ccoc1	-26 ± 2
NC1(C=O)CC=CO1	+1 ± 2

---

N.O=Cc1ccc(F)cc1
NC(O)c1ccc(F)cc1	-29 ± 3
N[C@@]1(F)C=C[C@H](C=O)C=C1	+70 ± 3
N[C@H]1C=C(F)C=C[C@@H]1C=O	+98 ± 3
NC1CC(C=O)=CC=C1F	+64 ± 3
N[C@H]1C=C(C=O)C=C[C@@H]1F	+77 ± 3

---

C=O.N
NCO	-61 ± 1
NC=O.[H][H]	-21 ± 1
N.[C-]#[O+].[H][H]	+22 ± 1

---

N.O=CC=O
NC(O)C=O	-71 ± 1
C=O.NC=O	-40 ± 1

---

N.O=CC1CO1
N[C@H](O)[C@H]1CO1	-57 ± 2
NC(C=O)CO	-126 ± 2

---

CC(=O)NC=O.N
CC(=O)/N=C/O.N	+58 ± 2
C/C(O)=N\C=O.N	+62 ± 2
C[C@]1(N)N[C@@H](O)O1	+82 ± 2